Calculated reactions (gas phase, electronic energies; relative to separate molecules; ±0.8 kcal/mol)

reactant: O=C1C=C[C:1](=[O:2])C=C1CO.[NH3:3]
product: O=C1C=C[C:1]([OH:2])([NH2:3])C=C1CO
bonds: broken N3–H4; formed C1–N3, O2–H4
barrier: 36.9 kcal/mol
reaction energy: -3.0 kcal/mol

reactant: O=C1C=C(CO)C(=[O:1])C=[CH:2]1.[NH3:3]
product: O=C1C=C(CO)C([OH:1])=C[CH:2]1[NH2:3]
bonds: broken N3–H4; formed O1–H4, C2–N3
barrier: 62.8 kcal/mol
reaction energy: -1.1 kcal/mol

reactant: O=C1C=[CH:1][C:2](=O)C=C1CO.[NH3:3]
product: O=C(C=[CH2:1])/C(=C\[C:2](=O)[NH2:3])CO
bonds: broken C1–C2, N3–H4; formed C1–H4, C2–N3
barrier: 73.3 kcal/mol
reaction energy: -1.9 kcal/mol

reactant: N[c:3]1cc[cH:4]cc1.O=C1C=C[C:1](=[O:2])C=C1
product: N[C@:3]12C=C[C@H:4](C=C1)[C@:1]1(C=CC(=O)C=C1)[O:2]2
bonds: formed C1–C4, O2–C3
barrier: 32.8 kcal/mol
reaction energy: 23.5 kcal/mol

reactant: Nc1c[cH:3]cc[cH:4]1.O=C1C=C[C:1](=[O:2])C=C1
product: NC1=C[C@H:3]2C=C[C@@H:4]1[C:1]1(C=CC(=O)C=C1)[O:2]2
bonds: formed C1–C4, O2–C3
barrier: 38.4 kcal/mol
reaction energy: 24.9 kcal/mol

reactant: CC#C[C:2]1=[CH:1]C(=O)C=CC1=O.[BH3:3]
product: CC#C[C:2]1([BH2:3])C(=O)C=CC(=O)[CH2:1]1
bonds: broken B3–H4; formed C1–H4, C2–B3
barrier: -3.5 kcal/mol
reaction energy: -23.4 kcal/mol